Computed reactions, easiest found (electronic energies, gas phase; products apart; closed-shell steps only)

reaction, barrier, reaction energy (kcal/mol)
ONC1(F)CCC1 -> F.ON=C1CCC1 | 46.5 ± 0.5 | 7.3 ± 0.5
ONC1(F)CCC1 -> N=C(F)CCCO | 73.7 ± 2.1 | -44.4 ± 0.5
ONC1(F)CCC1 -> CCC/C(F)=N/O | 90.3 ± 0.5 | -13.1 ± 0.5
ONC1(F)CCC1 -> CCC/C(F)=N\O | 91.1 ± 0.5 | -12.1 ± 0.5
NC(=O)N(C(=O)O)c1ccco1 -> N/C(O)=N\c1ccco1.O=C=O | 12.6 ± 0.8 | 7.0 ± 0.8
C=CC(C#CON)=C(O)O -> C=CC(C(N)=C=O)=C(O)O | 12.6 ± 2.1 | -64.3 ± 0.7
C=CC(C#CON)=C(O)O -> C/C=C(/C#CON)C(=O)O | 20.9 ± 0.7 | -17.9 ± 0.7
CCC(SC)SCN -> C=N.CCC(S)SC | 48.1 ± 0.6 | 22.2 ± 0.6
CCC(SC)SCN -> CCC(=S)SC.CN | 57.0 ± 0.6 | 10.9 ± 0.6
CCC(SC)SCN -> C/C=C/SCN.CS | 65.2 ± 0.6 | 21.4 ± 0.6
CCC(SC)SCN -> CCC(C)SSCN | 82.1 ± 0.6 | -8.5 ± 0.6